Loss of formaldehyde: 6 computed examples (gas phase, no zero-point energy; closed-shell steps only; ±3 kJ/mol)

(barrier; kJ/mol)
CB(OCF)C(C)CO | C=O.CCB(C)OCF | 367
COc1ccc(PCO)cc1 | C=O.COC1=CCC(=P)C=C1 | 229
OCCCPOc1ccccc1 | C=O.CCPOc1ccccc1 | 387
C=C(CF)C(C)CO | C=C(CC)CF.C=O | 384
C=C/C=C/[S+](C)OCO | C=CC(O)/C=[S+]/C.C=O | 193
CC(=N)CN(C)CCO | C=O.CC(=N)CN(C)C | 398